[1,3] hydrogen shift, calculated (gas phase, electronic energies; closed-shell steps only; machine-learned potential, ±0.6 kcal/mol)

reaction energy, barrier in kcal/mol
BC(C)C(=O)O/C=C/C → B/C(C)=C(\O)O/C=C/C: +11.9, 51.7
C=NCC(=O)CC → C=N/C=C(/O)CC: +5.8, 63.4
CC(=C=C(N)S)/C(F)=C\F → CC(=C/C(N)=S)/C(F)=C\F: -27.6, 30.0
CC(C)(CN)/C(O)=N\S → CC(C)(CN)C(=O)NS: -11.2, 33.0
C=N[Si@@H]1C[C@@H](C)OCC1=O → C=N[Si@@H]1C[C@@H](C)OC=C1O: +1.9, 68.2
C=CCC(C)(N)C(C)=O → C=CCC(C)(N)C(=C)O: +9.9, 70.1